Calculated relative energies of isomers, kJ/mol (electronic energies, gas phase; best shapes found; from a machine-learned potential, ±2 kJ/mol)

isomer,energy
CN=C=NC(C)C=O,0
CNC1=NC(C=O)C1,14
C=C(/N=C/C=O)NC,25
C=C(/N=C\C=O)NC,38
CNC1=N/C(=C/O)C1,55
CNC1=C[C@@H]2[C@H](O)N12,180

isomer,energy
CC1=[N+](C)[Si@H]([O-])[C@@H](Cl)C[C@@H]1C,0
C=N[C@@]1(C)O[SiH2][C@@H](Cl)C[C@@H]1C,51
C=CCC(Cl)[SiH2]O/C(C)=N/C,95
C=CCC(Cl)[SiH2]O/C(C)=N\C,110

isomer,energy
CCC1CCCCN1,0
CC1CCCCCN1,24
CC/C=N/CCCC,56
C=NC(CC)CCC,65
C/C=C/CCCCN,70
C/C=C\CCCCN,76
CCC1[CH-]CCC[NH2+]1,293

isomer,energy
C=C=C1[B-](C)(C)[NH+](C)C12CCN2,0
CC#C[B-](C)(C)[NH+](C)C1=CCN1,30
CC1=C(C)[B-]1(C)[NH+](C)C1=CCN1,99

isomer,energy
C[C@@H]1CN(CO)[C@@H](N)O1,0
CC(O)CN(C=N)CO,5
CC(CNCO)OC=N,32

isomer,energy
C=CCC(=C=O)C(=O)F,0
O=C(F)C#COC1CC1,224
OC(F)=C=C1OC12CC2,362